Isomers by computed energy, eV (gas phase, no zero-point energy; best shapes found; machine-learned potential)

isomer,energy
C/N=C(\CO)Cc1ccco1,0.00
CNC1(Cc2ccco2)CO1,0.52 ± 0.03
C/N=C1\CO[C@H]2C=CO[C@@H]2C1,0.60 ± 0.03
C/N=C(\CO)CC=C=CC=O,1.23 ± 0.03
C/N=C(/C=C=C/C=C\O)CO,1.39 ± 0.03

isomer,energy
C=C=NCN/C=C\N=C,0.00
C/N=C/C1C=C=NCN1,0.39 ± 0.03
C=C=NN(C)/C=C\N=C,0.96 ± 0.03
C#CN1CNC=CN1C,1.15 ± 0.03

isomer,energy
C/C=N/C(C)=N\BO,0.00
CCB=N/C(C)=N/O,2.37 ± 0.03
C=C1NBC(C)N1O,2.38 ± 0.03
C[C@H]1BN[C@]2(C)ON12,2.45 ± 0.03
CC1=NBC(C)N1O,2.63 ± 0.03

isomer,energy
CNC1CCCO1,0.00
CCCO/C=N\C,0.31 ± 0.02
C/N=C\CCCO,0.45 ± 0.02

isomer,energy
CO[C@H](F)[C@H](C)C=O,0.00
COC(F)/C(C)=C\O,0.28 ± 0.02
C[C@]1(CO)CO[C@@H]1F,0.43 ± 0.02

isomer,energy
C=CCC(=C)C(O)N=C,0.00
C=CC[C@]1(C)O[C@H]1N=C,0.25 ± 0.03
CC1=C(CC/N=C/O)C1,0.58 ± 0.03
C=N[C@H](O)[C@]1(C)CC1=C,0.58 ± 0.03

isomer,energy
F[C@@]12C[C@H]3C[C@@H](CO1)C[C@H]32,0.00
C=CCC(C)C(=C)C(=O)F,0.10 ± 0.03
C[C@H]1C[C@@H](C=O)C/C1=C\F,0.22 ± 0.03
C=CCC1CC=C(F)OC1,0.63 ± 0.03
C[C@H]1C[C@H]2COC(F)=C1C2,1.29 ± 0.03

isomer,energy
COC1CCC(=O)CO1,0.00
C=C(C)OCC(=O)OC,0.11 ± 0.02
C=C(OC)OCC(C)=O,0.78 ± 0.02
C=C1COC(OC)CO1,0.99 ± 0.02
C=C1COC(COC)O1,1.04 ± 0.02
C=C(COC)OCC=O,1.34 ± 0.02
C=C(CO)O/C=C/OC,1.75 ± 0.02
C=C=COC(CO)OC,2.17 ± 0.02
C#CCOC(CO)OC,2.23 ± 0.02

isomer,energy
CN/C(C)=C\C(=O)O,0.00
CN/C(C)=C/C(=O)O,0.15 ± 0.02
C/N=C(\C)CC(=O)O,0.28 ± 0.02
C=C1CC(O)(O)N1C,1.56 ± 0.02

isomer,energy
C[C@H]1[C@@H]2CN=C[C@H]1CNC2,0.00
C=NC[C@H]1CN=CC[C@H]1C,0.65 ± 0.03
C=NC[C@H]1CNC=C[C@H]1C,0.68 ± 0.03
C=NCC(C)/C(C)=C\C=N,1.09 ± 0.03
C=NC[C@H]1CN[C@@H]2C[C@H]1C2,1.39 ± 0.03
C=C[C@@H](C)[C@H](C=N)CN=C,1.40 ± 0.03